Loss of carbon dioxide, calculated barrier and reaction energy (gas phase, no zero-point energy; products apart; closed-shell steps only)

barrier, reaction energy in kcal/mol
N#CC(=O)O → O=C=O.[C-]#[NH+]: 56.3 ± 0.3, 2.2 ± 0.3
COC(=O)/C=C/N(C)C → C/C=C/N(C)C.O=C=O: 82.4 ± 0.6, -8.7 ± 0.6
COCCOC(=O)/C=C/CC(=O)O → C=CCC(=O)OCCOC.O=C=O: 46.0 ± 0.5, -3.0 ± 0.5
COC(=O)/C=C\CC(=O)O → C=CCC(=O)OC.O=C=O: 46.3 ± 0.4, -2.1 ± 0.4
C=CC(=O)OCCC(=O)O → C=CC(=O)OCC.O=C=O: 76.8 ± 0.4, -5.8 ± 0.4
COCCOC(=O)/C=C/CC(=O)O → C/C=C/C(=O)OCCOC.O=C=O: 75.8 ± 0.6, -7.6 ± 0.5
C=CC(C=O)OC=O → C/C=C\C=O.O=C=O: 52.7 ± 0.3, -24.5 ± 0.3
C=CC(C=O)OC=O → C/C=C/C=O.O=C=O: 52.3 ± 0.3, -27.1 ± 0.3
O=C(O)C[SiH2]Cl → C[SiH2]Cl.O=C=O: 73.0 ± 0.4, -6.8 ± 0.4
N/C=C\C(=O)OCCC(=O)O → CCOC(=O)/C=C\N.O=C=O: 76.8 ± 0.8, -5.7 ± 0.8
C=CC(=O)OC → C=CC.O=C=O: 90.1 ± 0.3, -15.2 ± 0.2
COCOC(=O)/C=C/CC(=O)O → C=CCC(=O)OCOC.O=C=O: 48.7 ± 0.5, -2.5 ± 0.5